Loss of hydrogen cyanide, calculated (electronic energies, gas phase; products apart; closed-shell steps only; from a machine-learned potential)

reaction energy, barrier in kcal/mol
C=NC1OCCC=C1C>>C#N.CC1=COCCC1  2.8 ± 0.6  48.4 ± 0.6
C=NC(CC)(CC)C(C)=O>>C#N.CCC(CC)=C(C)O  11.4 ± 0.7  51.9 ± 0.8
C=C[C@](N)(CC)[C@H](C)ON=C>>C#N.C=C[C@](N)(CC)[C@H](C)O  -25.8 ± 0.8  61.6 ± 0.8
CC1CC(N)=C(C=N)C1=O>>C#N.CC1CC(N)=CC1=O  21.9 ± 0.7  104.1 ± 2.1